Computed activation energies (gas phase, no zero-point energy; relative to separate molecules)

# NCC1(N)CN1NO

| product | barrier (kJ/mol) | kind |
|---|---|---|
| N=NCC(N)(O)CN | 132 ± 2 |  |
| N=O.NCC1(N)CN1 | 173 ± 2 |  |
| NCC(N)C/N=N/O | 179 ± 9 |  |
| [CH2-]/[N+](NO)=C(\N)CN | 214 ± 3 | ring opening |
| N=C(CN)CNNO | 232 ± 2 |  |
| N=NC(N)(CN)CO | 248 ± 2 |  |
| CN(NO)C(=N)CN | 369 ± 2 |  |

---

# C1CN2CCC12.CC(Br)=C=N

| product | barrier (kJ/mol) | kind |
|---|---|---|
| CC(Br)(C=N)C12CCN1CC2 | 212 ± 9 | addition |